Lowest calculated barriers found (electronic energies, gas phase; products apart; closed-shell steps only)

CO/C=C/C(O)[Si](C)(C)C

| product | barrier (kJ/mol) | reaction energy (kJ/mol) | kind |
|---|---|---|---|
| CO/C=C/C(C)[Si](C)(C)O | 221 ± 3 | -146 ± 3 |  |
| COCC(C=O)[Si](C)(C)C | 269 ± 3 | -48 ± 3 |  |
| C=COC.C[Si](C)(C)C=O | 304 ± 3 | 84 ± 3 |  |
| COC[C@@H]1O[C@H]1[Si](C)(C)C | 325 ± 3 | 55 ± 3 |  |
| C#CC(O)[Si](C)(C)C.CO | 334 ± 3 | 137 ± 3 | loss of methanol |
| COC[C@@H]1O[C@@H]1[Si](C)(C)C | 344 ± 3 | 63 ± 3 |  |

---

C[C@@]1(F)C[C@@](N)(S)OCS1

| product | barrier (kJ/mol) | reaction energy (kJ/mol) | kind |
|---|---|---|---|
| C[C@@]1(F)C[C@@]([NH3+])([S-])OCS1 | 132 ± 3 | 86 ± 3 | [1,3] hydrogen shift |
| CC1(F)CC(=N)OCS1.S | 155 ± 3 | 59 ± 3 | loss of hydrogen sulfide |
| CC(F)(CC(N)=S)SCO | 157 ± 3 | -17 ± 3 |  |
| CC1=CC(N)(S)OCS1.F | 245 ± 3 | 53 ± 3 | loss of hydrogen fluoride |
| C=C1CC(N)(S)OCS1.F | 277 ± 3 | 65 ± 3 | loss of hydrogen fluoride |

---

CSC(=S)C1=C=C=CC1

| product | barrier (kJ/mol) | reaction energy (kJ/mol) | kind |
|---|---|---|---|
| CSC(=S)C1C#CC=C1 | 119 ± 3 | -11 ± 3 | [1,5] hydrogen shift |

---

O[C@@H](/C=C/Cc1ccccc1)[C@H]1CO1

| product | barrier (kJ/mol) | reaction energy (kJ/mol) | kind |
|---|---|---|---|
| CC(=O)C(O)/C=C/Cc1ccccc1 | 273 ± 9 | -119 ± 2 |  |